[1,3] shift of a group: 6 computed examples (gas phase, electronic energies; closed-shell steps only; from a machine-learned potential)

(barrier; kcal/mol)
CC(=O)SN=O → CC(=O)ON=S: 21.3 ± 0.4
CC1CCN=C=C1Cl → C[C@H]1CC[C@@]1(Cl)C#N: 29.6 ± 2.1
C=C1OC1CF → O=C1CC1CF: 30.9 ± 2.0
C=C(O[SiH3])C(C)(C)CO → CC(C)(CO)C(=O)C[SiH3]: 38.9 ± 0.7
C=C(CC)C(C)(C)Br → CCC(CBr)=C(C)C: 42.2 ± 2.1
C=C(F)C(=O)/C(F)=C/C → C=C(F)C(C)C(F)=C=O: 66.3 ± 2.1